[1,3] hydrogen shift: 25 computed examples (gas phase, electronic energies; closed-shell steps only; from a machine-learned potential)

barrier, reaction energy in kcal/mol
C=C1CCCC(=S)C1C → C=C1CCCC(S)=C1C: 60.3 ± 0.6, -3.0 ± 0.6
C=C(C(C)=O)C(=O)NC → C=C(C(C)=O)/C(O)=N\C: 50.3 ± 0.6, 18.7 ± 0.6
CN(C)C(O)(Br)CN → C[NH+](C)C([O-])(Br)CN: 37.8 ± 0.6, 8.2 ± 0.6
CS/C=C(\C)C(C)=S → C=C(S)/C(C)=C/SC: 54.9 ± 0.6, 5.3 ± 0.6
NC1=C(Cl)N(O)CCB1 → NC1=[BH-]CC[N+](=O)C1Cl: 67.1 ± 2.1, 20.1 ± 2.1
C=CN1CCC(C)(OC)N1C → C=[C-]N1CCC(C)(OC)[NH+]1C: 66.1 ± 0.8, 64.7 ± 0.8
C=C=N/N=C(/C)SC → C=C=NNC(=C)SC: 60.8 ± 0.6, 9.3 ± 0.6
CC(=O)C1(C)CCPN1 → C=C(O)C1(C)CCPN1: 72.8 ± 0.6, 12.0 ± 0.6
O=NCSC1=NC(S)CCC1 → O=NCSC1=[NH+]C([S-])CCC1: 34.8 ± 0.8, 22.6 ± 0.8
CC1(F)CC(=N)C1 → CC1(F)C=C(N)C1: 81.7 ± 0.5, 2.8 ± 0.5
N#CCN=C1CC1 → N#CCNC1=CC1: 88.6 ± 2.1, 16.1 ± 0.5
NC(=O)C(O)(F)Cl → N=C(O)C(O)(F)Cl: 52.0 ± 0.5, 15.7 ± 0.5
C#CC(C)=C=CC(=C)C(=C)C → C#CC(=C)/C=C/C(=C)C(=C)C: 70.2 ± 0.5, -14.7 ± 0.4
C/C=C/C(=O)C(N)=O → C/C=C/C(=O)C(=N)O: 50.1 ± 0.6, 13.8 ± 0.6
O=C1NNC(F)O1 → OC1=NNC(F)O1: 61.7 ± 0.5, 12.0 ± 0.5
C/N=C1/CNC1=S → CNC1=CNC1=S: 89.8 ± 0.5, 18.1 ± 0.5
C/C=C\NC(C)=N → C/C=C\N=C(/C)N: 45.6 ± 0.5, 0.0 ± 0.5
C=CC/C(C)=C/N[SiH3] → C=CCC(C)/C=N/[SiH3]: 74.1 ± 0.6, 2.6 ± 0.6
OC[OH+]CF → [OH2+]COCF: 28.8 ± 0.3, -3.2 ± 0.3
COC1OCNC/C1=C/N → CO[C@@H]1OCNC[C@@H]1C=N: 69.9 ± 0.7, -2.5 ± 0.7
C[C@@]12C[C@]1(S)CN[C@@H]2S → C[C@@]12C[C@]1(S)C[NH2+][C@@H]2[S-]: 30.0 ± 0.6, 19.1 ± 0.6
CO[C@@]12CN=C(C)[C@]1(C)C2 → C=C1NC[C@@]2(OC)C[C@@]12C: 69.3 ± 0.7, 6.6 ± 0.7
CCSC1(C)CCCC1=O → CCSC1(C)CCC=C1O: 76.9 ± 0.7, 14.2 ± 0.7
C[Si@@H](C=S)[C@](C)(F)Br → C/[Si](=C/S)C(C)(F)Br: 55.6 ± 2.1, 18.3 ± 0.6
NC1=NC(Cl)(CS)CC1 → N=C1CCC(Cl)(CS)N1: 54.3 ± 0.6, 1.8 ± 0.6